Easiest reactions found, calculated (electronic energies, gas phase; products apart; ±3 kJ/mol)

From CC(=O)[C@]1(C)O[C@@]1(O)S
  C/C(O)=C(\C)OC(=O)S   activation energy 67 kJ/mol; reaction energy -75 kJ/mol
  CC(=O)C(C)(O)C(=O)S   activation energy 115 kJ/mol; reaction energy -118 kJ/mol
  CC(=O)C(C)(O)C(O)=S   activation energy 130 kJ/mol; reaction energy -102 kJ/mol
  CC(=O)C1(C)OC1=S.O   activation energy 176 kJ/mol; reaction energy +47 kJ/mol  (loss of water)
  CC(=O)C1(C)OC1=O.S   activation energy 196 kJ/mol; reaction energy +34 kJ/mol  (loss of hydrogen sulfide)